Computed activation energies (gas phase, electronic energies; relative to separate molecules; ±0.6 kcal/mol)

C[C@H]1OC[NH:1][C@@H]1[SH:2]>>C[C@H]1OC[NH2+:1][C@@H]1[S-:2]
broken S2–H3; formed N1–H3
barrier 30 kcal/mol

C[C@@H]1[C@@H](S)[NH:3][CH2:2][O:1]1>>C[C@H]([C@@H](S)[N:3]=[CH2:2])[OH:1]
broken O1–C2, N3–H4; formed O1–H4
barrier 60 kcal/mol


C[C@@H](Br)C(=[C:1]=O)[C@@H:2]1[CH2:3][S:4]1>>CC(Br)/C([CH:1]=O)=[CH:2]/[CH:3]=[S:4]
broken C2–S4, C3–H5; formed C1–H5
barrier 41 kcal/mol

C[C@@H](Br)C(=C=O)[C@@H:1]1[CH2:2][S:3]1>>CC(Br)C(=C=O)[CH2:1][CH:2]=[S:3]
broken C1–S3, C2–H4; formed C1–H4
barrier 51 kcal/mol


C1C[NH:3]C1.CCC(C)[C:1]#[N:2]>>CCC(C)[C:1](=[NH:2])[N:3]1CCC1
broken N3–H4; formed C1–N3, N2–H4
barrier 52 kcal/mol